Hydrogen shift: 6 computed examples (gas phase, no zero-point energy; closed-shell steps only; ±3 kJ/mol)

(barrier; kJ/mol)
CN1NC[C@H](O)[C@H]1[C@@H](N)O | C[NH+]1N[CH-]C(O)C1C(N)O | 297
C/N=C1/SCCC=C1Cl | C[N-]C1=C(Cl)CCC=[S+]1 | 272
CC(/N=C/O)C1=NCCN1 | CC(/N=C/O)C1=N[CH-]C[NH2+]1 | 312
Cc1ccnc(C)c1 | C=C1C=C(C)C=CN1 | 299
CN1CNCC1C(=O)F | C[NH+]1CN[CH-]C1C(=O)F | 336
CC1(CS)NCCOC1=O | CC1(CS)[NH2+]C[CH-]OC1=O | 314